Calculated reactions, lowest barriers found (gas phase, electronic energies; reactants and products apart; closed-shell steps only; machine-learned potential)

# C=NC(=S)C#CN1N(C)N1S

| product | barrier (kcal/mol) | reaction energy (kcal/mol) | kind |
|---|---|---|---|
| C=N/C([S-])=C(\C#N)[SH+]/N=N/C | 2.1 ± 0.8 | -63.4 ± 0.8 |  |
| C=N/C([S-])=C\c1n[n+](C)ns1 | 15.0 ± 0.8 | -99.0 ± 0.8 |  |
| C=NC(=S)C=C=NN(S)N=C | 20.2 ± 0.8 | -46.6 ± 0.8 |  |

---

# O=NC(=O)CS.OC1(S)C=C1Br

| product | barrier (kcal/mol) | reaction energy (kcal/mol) | kind |
|---|---|---|---|
| O=N[C@@](O)(CS)S[C@]1(O)C=C1Br | 34.5 ± 2.2 | -19.7 ± 2.2 | addition |

---

# CCCC1=CN1.CPN(C)CS

| product | barrier (kcal/mol) | reaction energy (kcal/mol) | kind |
|---|---|---|---|
| CCC[C-]1[NH2+]C1P(C)N(C)CS | 33.6 ± 0.8 | -17.4 ± 0.8 | addition |

---

# CCC[Si](C)(F)F

| product | barrier (kcal/mol) | reaction energy (kcal/mol) | kind |
|---|---|---|---|
| C=CC.C[SiH](F)F | 85.9 ± 0.5 | 33.3 ± 0.5 | loss of propene |
| C=[Si](F)F.CCC | 96.2 ± 0.5 | 68.9 ± 0.5 |  |
| C.CCC=[Si](F)F | 98.6 ± 0.5 | 68.7 ± 0.5 | loss of methane |

---

# COC1=C(N)CC(=S)C1

| product | barrier (kcal/mol) | reaction energy (kcal/mol) | kind |
|---|---|---|---|
| COC1=C(N)C[C@@H]2S[C@H]12 | 45.8 ± 0.7 | 0.9 ± 0.6 |  |
| COC1=C(N)[C@@H]2S[C@@H]2C1 | 50.1 ± 0.6 | 1.1 ± 0.6 |  |
| CO[C@@]12C[C@]1(S)CC2=N | 51.8 ± 0.7 | 29.5 ± 0.6 |  |
| COC1=C(N)C=C(S)C1 | 63.4 ± 0.7 | 2.0 ± 0.6 | [1,3] hydrogen shift |
| COC(=C=N)CC(C)=S | 107.7 ± 0.6 | 29.2 ± 0.6 |  |

---

# CS/C(=C\CO)C(O)F

| product | barrier (kcal/mol) | reaction energy (kcal/mol) | kind |
|---|---|---|---|
| CS/C(C=O)=C\CO.F | 43.6 ± 0.6 | 8.3 ± 0.6 | loss of hydrogen fluoride |
| CS[C@@]1(CCO)O[C@@H]1F | 58.1 ± 0.6 | 15.1 ± 0.6 |  |
| CS[C@@H]([C@@H]1CO1)[C@@H](O)F | 71.5 ± 0.6 | 9.8 ± 0.6 |  |
| C=C=C(SC)C(O)F.O | 74.6 ± 0.6 | 22.2 ± 0.6 | loss of water |
| C=C/C(SC)=C(\O)F.O | 87.6 ± 0.6 | 11.7 ± 0.6 | loss of water |

---

# C=CC(N)(Cl)CCC

| product | barrier (kcal/mol) | reaction energy (kcal/mol) | kind |
|---|---|---|---|
| C=CC(=N)CCC.Cl | 18.4 ± 0.6 | 13.2 ± 0.6 | loss of hydrogen chloride |
| C/C=C(/N)Cl.C=CC | 64.5 ± 0.6 | 24.4 ± 0.6 | loss of propene |
| CCC[C@@]1(Cl)N[C@@H]1C | 75.6 ± 0.6 | 11.4 ± 0.6 |  |

---

# C=C1C/C1=C/O[SiH3]

| product | barrier (kcal/mol) | reaction energy (kcal/mol) | kind |
|---|---|---|---|
| CC1=C(C2O[SiH2]2)C1 | 50.7 ± 0.5 | 15.5 ± 0.5 |  |
| O=CC1=C(C[SiH3])C1 | 57.7 ± 0.6 | 15.5 ± 0.5 | [1,5] shift of a group |
| C1O[SiH2]CC2=C1C2 | 57.9 ± 0.5 | -12.0 ± 0.5 |  |